Computed reactions, easiest found (gas phase, electronic energies; relative to separate molecules; products apart, ions in contact; closed-shell steps only; from a machine-learned potential, ±0.6 kcal/mol)

reaction, reaction energy, barrier (kcal/mol)
CC(C)(C)C1=[O+]C([N+](=O)[O-])C=C1>>CC1(C)CC12C=CC([N+](=O)[O-])=[O+]2.[H][H]  41  78
CC(C)(C)C1=[O+]C([N+](=O)[O-])C=C1>>CC(C)CC1=[O+]C([N+](=O)[O-])C=C1  2  83
CC(C)(C)C1=[O+]C([N+](=O)[O-])C=C1>>CC(C)(C)C1C=CC([N+](=O)[O-])=[O+]1  12  103
CC(CO)OCO>>C=O.CC(O)CO  18  50
CC(CO)OCO>>C=CCO.OCO  21  76
CC(CO)OCO>>C/C=C\O.OCO  15  79
CC(CO)OCO>>C=C(C)OCO.O  10  79
CC(CO)OCO>>CC1COCO1.O  7  80
CC(CO)OCO>>CC(=O)CO.CO  9  83
FC1=C(Br)NC1>>C=C(F)C(=N)Br  -25  29
FC1=C(Br)NC1>>FC1[CH-][NH+]=C1Br  30  60
FC1=C(Br)NC1>>F[C@@]12CN1[C@@H]2Br  14  75
FC1=C(Br)NC1>>FC1=C(Br)N=C1.[H][H]  62  85
N#CC#C/C=C(/N)O>>N#CC=C=CC(N)=O  -12  33
N#CC#C/C=C(/N)O>>N#CC#C/C=C(/[NH3+])[O-]  23  44
N#CC#C/C=C(/N)O>>N=C=C=C=CC(N)=O  16  47
N#CC#C/C=C(/N)O>>N#CC#CCC(=N)O  0  59
N#CC#C/C=C(/N)O>>N#CC=C=CC(=N)O  0  85
CC(=C=C=S)NC(C)C>>C/C(C=C=S)=N\C(C)C  -1  44
CC(=C=C=S)NC(C)C>>C=CC.CC(=N)C=C=S  20  56
CC(=C=C=S)NC(C)C>>CC(=N)C(=C=S)C(C)C  -8  64
CC(=C=C=S)NC(C)C>>CC1=C2S[C@@H]2C[C@@H](C)N1  1  82
CC(=C=C=S)NC(C)C>>C.CC(C)N=C=C=C=S  19  94
FC(S)OCS.S=C1NCCS1>>F[C@@H](OCS)S[C@]1(S)NCCS1  2  25
FC(S)OCS.S=C1NCCS1>>FC=S.OCS.S=C1NCCS1  16  34
FC(S)OCS.S=C1NCCS1>>F[C@@H](S)OCS[C@@]1(S)NCCS1  5  36
FC(S)OCS.S=C1NCCS1>>FC(OCS)SC(=S)NCCS  -2  55